Computed reactions and their energies (gas phase, no zero-point energy; reactants and products apart; ±0.6 kcal/mol)

# C=C1[C@@H](O)O[C@H]1[C@H](C)N
  C=C(C=O)[C@@H](O)[C@H](C)N   reaction energy -13.6 kcal/mol

* * *

# C#CC(=S)COCC(=C)C
  C#CC(=C)S.C=C(C)C=O   reaction energy +0.9 kcal/mol
  C=C=C([S-])/C=[O+]\CC(=C)C   reaction energy +22.5 kcal/mol

* * *

# BC1=CONCO1
  BC(=O)C=O.C=N   reaction energy -3.5 kcal/mol
  B/C(O)=C/ON=C   reaction energy +3.0 kcal/mol
  C=NOCC1=[O+][BH2-]1   reaction energy +9.5 kcal/mol

* * *

# CC/C(O)=N/N.CN1SN1C(N)N=O
  CC[C@](O)(NN)N[C@@H](N=O)N1SN1C   reaction energy -1.6 kcal/mol